Isomers by computed energy, kJ/mol (gas phase, electronic energies; best shapes found; machine-learned potential, ±3 kJ/mol)

| isomer | energy |
|---|---|
| C=C1NCC(=O)SC1F | 0 |
| F/C=C1/COC(=S)CN1 | 51 |
| N=C1CO[C@@]2(CS2)[C@H]1F | 60 |
| C=C1OC=C(N)C(F)S1 | 64 |
| C=C1OCC(=N)C(F)S1 | 69 |
| C=C(F)OCC(=N)C=S | 108 |
| C#CSC(F)C(=N)CO | 167 |
| C#COCC(=N)C(F)S | 239 |

| isomer | energy |
|---|---|
| CC(=O)/N=C(/C)CC=C=C=O | 0 |
| C=C(C)/N=C(/C)OC=C=C=O | 65 |
| CC1=NC(C)(OC=C=C=O)C1 | 94 |

| isomer | energy |
|---|---|
| C=[NH+][B-]1(C)NC(Cl)(Cl)C1=S | 0 |
| C=[N+]1NC(Cl)(Cl)C(=S)[BH-]1C | 117 |
| CB1CNN2C(S1)C2(Cl)Cl | 122 |
| CB1CNNC(Cl)(Cl)C1=S | 128 |
| C[B-]1=CN[NH2+]C(Cl)(Cl)C1=S | 261 |

| isomer | energy |
|---|---|
| C[SiH]1CN2C=CN=C21 | 0 |
| C[Si@@H]1C[C@H]2C=N[C]N21 | 156 |
| C=C=NC1=NC[SiH]1C | 165 |
| C[SiH]1[C]N=CC=NC1 | 186 |
| C[Si@@H]1[C@H]2N3CC=N[C@]231 | 241 |

| isomer | energy |
|---|---|
| CC(=O)/C=C(\C=N)C(N)=O | 0 |
| C/C(O)=C/C(=C=N)C(N)=O | 46 |
| CC(=O)[C@@H]1C(=N)[C@H]1C(N)=O | 84 |
| C/C([O-])=C/C(=C=[NH2+])C(N)=O | 127 |
| C/C(O)=C/C1(C(N)=O)C=N1 | 142 |
| CC(O)C=C1C(=N)OC1=N | 148 |
| C[C@@]1(O)OC(N)=C2C(=N)[C@@H]21 | 238 |

| isomer | energy |
|---|---|
| CC(=S)C(C)(O)C(C)C | 0 |
| C=C(S)C(C)(O)C(C)C | 26 |
| CC(C)[C@@]1(C)O[C@]1(C)S | 57 |